Isomers, calculated energies in kcal/mol (electronic energies, gas phase; best shapes found; machine-learned potential, ±0.5 kcal/mol)

isomer,energy
F/C=C1\CSC1=S,0
C=C1C(=S)SC1F,0
FC1SC2=C1CS2,37